Isomers by computed energy, kcal/mol (gas phase, no zero-point energy; best shapes found; ±0.6 kcal/mol)

C=C(/C=N/O)SC=S  0.0
O/N=C/C(=S)CC=S  1.1
ON=C=C1CSCS1  6.3
ON1C=C(SC=S)C1  24.9